Computed reactions, easiest found (electronic energies, gas phase; products apart, ions in contact; closed-shell steps only)

reaction, barrier, reaction energy (kcal/mol)
O[C@]1([C@]2(Cl)CCO2)O[C@@H]1Cl>>Cl.O=CC(=O)C1(Cl)CCO1  23.7 ± 0.7  -0.3 ± 0.7
O[C@]1([C@]2(Cl)CCO2)O[C@@H]1Cl>>Cl.O[C@]1(C2=CCO2)O[C@@H]1Cl  43.0 ± 0.7  26.4 ± 0.7
O[C@]1([C@]2(Cl)CCO2)O[C@@H]1Cl>>C=C.O=C(Cl)[C@@]1(O)O[C@@H]1Cl  62.4 ± 0.7  8.0 ± 0.7
O[C@]1([C@]2(Cl)CCO2)O[C@@H]1Cl>>C=C(Cl)[C@@]1(O)O[C@@H]1Cl.C=O  66.7 ± 2.1  16.8 ± 0.7
O[C@]1([C@]2(Cl)CCO2)O[C@@H]1Cl>>O=C(CCCl)[C@@]1(O)O[C@@H]1Cl  70.5 ± 0.7  -17.8 ± 0.7
NC(N)(P)SCBr>>C=S.NC(=[NH2+])P.[Br-]  12.5 ± 0.5  3.5 ± 0.5
CCC(CC)SN>>C/C=C/CC.NS  61.2 ± 2.1  24.3 ± 0.5
C[C@H](N)[C@@H](F)[C@H](S)Br>>Br.CC(N)/C(F)=C/S  44.2 ± 0.6  16.4 ± 0.6
C[C@H](N)[C@@H](F)[C@H](S)Br>>C/C(N)=C\C(S)Br.F  61.6 ± 0.6  7.0 ± 0.6
C[C@H](N)[C@@H](F)[C@H](S)Br>>CC(N)/C=C(/S)Br.F  65.4 ± 0.6  14.1 ± 0.6